Addition, calculated barrier and reaction energy (gas phase, no zero-point energy; relative to separate molecules; closed-shell steps only; ±4 kJ/mol)

(barrier, reaction energy; kJ/mol)
CC(Cl)/C=C\O.CC(O)C(=N)F → C/C(Cl)=C/[C@H](O)N[C@H](F)[C@@H](C)O: 207, -52
C=C=C(Br)C#N.CC(=N)C(Cl)Cl → C=C=C(Br)C(=N)NC(=C)C(Cl)Cl: 168, -60
OC=C1CNC1.[C-]#[N+]C(=N)C(F)=C=O → [C-]#[N+]C(=N)C(F)C(=O)C1(C=O)CNC1: 51, -209
FC1=C[C@H]2S[C@@H]12.N=C1CSCO1 → F[C@@]1(NC2=CSCO2)C[C@H]2S[C@H]21: 136, -129
CC(F)(S)CF.N=C=NC=O → CC(F)(CF)SC(=N)/N=C\O: 77, -88
COC(=O)CF.NCC(=S)OCl → COC(O)(CF)NCC(=S)OCl: 150, -11
CC1C=C1OO.O=C[C@H]1N[C@@H]1Cl → C[C@H]1C[C@]1(OO)O/C=C1/N[C@@H]1Cl: 158, -106
C=C[SiH2]N.CN[SiH2]C#N → N#C[SiH2]NCCC[SiH2]N: 334, -105
CC(C=N)CS.CCC(=S)CO → CCC(=S)CO[C@H](N)[C@@H](C)CS: 162, -54
C/C=C/OC=O.CC12CC1=C2Br → CC[C@H](OC=O)[C@@]1(Br)C2=C[C@]21C: 92, -115
C/C=C(\Cl)CO.C=CC(N)(N)O → CC(CCC(N)(N)O)/C(Cl)=C\O: 141, -109
C=C(N)/C=C\S.N#C[C@H]1[C@H]2NN12 → C=C(N)/C=C\SC(=N)[C@H]1[C@H]2NN12: 211, -31
C=C(N)C=C=N.CC(C)=C=C=S → CC(C)=C=CSCC(=N)C=C=N: 112, -81
Cn1onc(SN)c1=S.S=C=C=CCl → Cn1onc(SNC(=C=S)CCl)c1=S: 202, -112
N=CON.N=c1[nH]cc(Br)s1 → N=C1N=CC(Br)(NCON)S1: 254, -23